Easiest calculated reactions found for C[Si](C)(Cl)CCCl, by partner (gas phase, no zero-point energy; reactants and products apart; closed-shell steps only; machine-learned potential)

- formonitrile oxide → C[Si](C)(CCCl)O/N=C\Cl (barrier 31 ± 1 kcal/mol, reaction energy -22 ± 1 kcal/mol)
- hydroxyborane → C[SiH](C)Cl.OBCCCl (barrier 38 ± 1 kcal/mol, reaction energy -1 ± 1 kcal/mol)
- N,N-dimethylvinylamine → C=C[Si](C)(C)Cl.CC(Cl)N(C)C (barrier 41 ± 1 kcal/mol, reaction energy -2 ± 1 kcal/mol)
- methyl hydroperoxide → C.COO[Si](C)(Cl)CCCl (barrier 43 ± 1 kcal/mol, reaction energy -24 ± 1 kcal/mol)
- hydrogen chloride → C.C[Si](Cl)(Cl)CCCl (barrier 46 ± 1 kcal/mol, reaction energy -25 ± 1 kcal/mol)
- methyl azide → C/N=N/N(C)[Si](C)(Cl)CCCl (barrier 49 ± 1 kcal/mol, reaction energy -23 ± 1 kcal/mol)
- boron trifluoride → C[Si](C)(Cl)C(CCl)B(F)F.F (barrier 58 ± 1 kcal/mol, reaction energy +29 ± 1 kcal/mol)
- 1-methoxybutadiene → C/C=C\[C@H](C[Si@@](C)(Cl)CCCl)OC (barrier 60 ± 2 kcal/mol, reaction energy -19 ± 1 kcal/mol)
- hydrogen cyanide → C/C=N\[Si](C)(Cl)CCCl (barrier 72 ± 1 kcal/mol, reaction energy -18 ± 1 kcal/mol)